Loss of isocyanic acid: 4 computed examples (electronic energies, gas phase; products apart, ions in contact; closed-shell steps only; from a machine-learned potential)

(barrier, reaction energy; kcal/mol)
[CH2+]c1ccc(C(N)=O)cc1>>N=C=O.[CH2+]c1ccccc1  74 ± 1  9 ± 1
CN(C#CBr)NC=O>>CN=C=CBr.N=C=O  50 ± 1  -36 ± 1
C=NC(=C)OC#N>>C#CN=C.N=C=O  39 ± 1  12 ± 1
CC[C@H](NS)[C@H]1NO1>>CCCNS.N=C=O  38 ± 2  -53 ± 1